Hydrogen shift, calculated barrier and reaction energy (gas phase, electronic energies; closed-shell steps only)

(barrier, reaction energy; kcal/mol)
NN1CCC(S)=C1Br>>N[N+]1=CCC(S)[C-]1Br  64.0 ± 0.6  28.6 ± 0.6
CN1CNNCC1O>>CN1C[NH2+]N[CH-]C1O  74.5 ± 0.6  72.0 ± 0.6
CC1=NC(=N)NCC1>>CC1=[NH+]C(=N)[N-]CC1  82.1 ± 0.6  32.3 ± 0.6
CN1CNNCC1O>>CN1[CH-]N[NH2+]CC1O  74.2 ± 0.6  70.4 ± 0.6
CC1=NC(=N)NCC1>>CC1=CC[NH2+]C(=N)[N-]1  57.4 ± 0.6  30.5 ± 0.6
CC1=CC(CN)NC1=C=S>>CC1=C(C#[S+])[N-]C(CN)C1  76.5 ± 0.7  38.3 ± 2.1
C=C1PCN(C)C1CCO>>C=C1[P-]C[NH+](C)C1CCO  43.5 ± 0.7  24.3 ± 0.7
C=C1N=C[C@H](COC)[C@H](C)S1>>C=C1[N-]C=C(COC)C(C)[SH+]1  62.2 ± 0.8  43.9 ± 0.8
C=C1CC(=S)C(=S)CO1>>C=C1C=C([S-])C(=S)C[OH+]1  65.0 ± 0.7  51.1 ± 0.7
C=C=C1CCCN1>>C=C=C1C[CH-]C[NH2+]1  81.9 ± 0.5  76.5 ± 0.5
C=C(C)CC(=O)C1[SH+][BH2-]N1C>>C=C(C)CC(=O)C1S[BH2-][NH+]1C  19.3 ± 0.8  -26.0 ± 0.8
CC1CNSCN1>>CC1[CH-]NSC[NH2+]1  78.1 ± 0.5  74.9 ± 0.5